Calculated barriers (gas phase, electronic energies; relative to separate molecules; closed-shell steps only; machine-learned potential)

**CC1(N)C=NC1=S**
  C/C(N)=C\N=C=S   barrier 20 ± 1 kcal/mol  (ring opening)
  C/C(N)=C/N=C=S   barrier 31 ± 1 kcal/mol  (ring opening)
  C#[N+]/C([S-])=C(\C)N   barrier 39 ± 2 kcal/mol  (ring opening)
  C[C@@]12N[C@@H]1NC2=S   barrier 63 ± 1 kcal/mol

**C=C=NC1=C=CCC(C)O1**
  CC1CC=C2C[C]N=C2O1   barrier 21 ± 1 kcal/mol  (ring closure (ring of 5))
  C=C=NC#CCCC(C)=O   barrier 49 ± 1 kcal/mol
  C=C=NC(O)=C=CCC=C   barrier 59 ± 1 kcal/mol

**C=C(O)NCC.COC12ON1P2**
  C=C(O)[NH+](CC)P/N=C(\[O-])OC   barrier -2 ± 1 kcal/mol
  C=C(O)[NH+](CC)P/N=C(/[O-])OC   barrier 0 ± 1 kcal/mol
  CCNC(=O)CP/N=C(\O)OC   barrier 0 ± 1 kcal/mol

**CC1OC(C)(C)CCS1**
  C=C(C)CCSC(C)O   barrier 66 ± 1 kcal/mol
  C=COC(C)(C)CCS   barrier 67 ± 1 kcal/mol
  C=CC(C)(C)OC(C)S   barrier 76 ± 2 kcal/mol
  CCOC(C)(C)CC=S   barrier 77 ± 2 kcal/mol

**C=CC(C)C(=C)/C=C/CC**
  CC/C=C/[C@@]12CC[C@@H]1[C@@H]2C   barrier 57 ± 2 kcal/mol
  CC[C@@H]1C=C2C[C@@H](C1)[C@H]2C   barrier 64 ± 1 kcal/mol
  C#C.C/C=C(C)/C=C/CC   barrier 69 ± 1 kcal/mol  (loss of acetylene)
  C=CC(C)/C(C)=C/C1CC1   barrier 74 ± 1 kcal/mol

**CC(C)(C)C(S)=C=CO**
  CC(C)(C)C(=S)/C=C\O   barrier 39 ± 1 kcal/mol  ([1,3] hydrogen shift)
  CC(C)(C)C#CC=O.S   barrier 44 ± 1 kcal/mol  (loss of hydrogen sulfide)
  CC(C)(C)/C(S)=C/C=O   barrier 46 ± 1 kcal/mol  ([1,3] hydrogen shift)
  C#CC(=S)C(C)(C)C.O   barrier 47 ± 1 kcal/mol  (loss of water)
  C=C(C)C.OCC#CS   barrier 64 ± 1 kcal/mol